Substituent effects on [R]CBr with nitrone (addition), calculated (gas phase, no zero-point energy; relative to separate molecules; lowest routes found)

R = cyclopropyl: BrCC1CC1.C=[N+](C)[O-] → CN(O)CC(Br)C1CC1

| R | barrier (kJ/mol) | reaction energy (kJ/mol) |
|---|---|---|
| 2-oxopropyl | 170 ± 3 | -90 ± 3 |
| phenyl | 170 ± 4 | -90 ± 4 |
| cyclopropyl | 175 ± 3 | -88 ± 3 |
| aminomethyl | 178 ± 2 | -92 ± 2 |
| H | 180 ± 2 | -89 ± 2 |
| isopropenyl | 180 ± 3 | -86 ± 3 |
| propargyl | 182 ± 3 | -93 ± 3 |